Calculated reaction energies (gas phase, no zero-point energy; products apart; from a machine-learned potential, ±1.3 kJ/mol)

C=CC(O)(O)CCC

| product | reaction energy (kJ/mol) | kind |
|---|---|---|
| C=CC(=O)CCC.O | 25 | loss of water |
| C=CC.CC=C(O)O | 96 | loss of propene |
| CCC[C@]1(O)O[C@H]1C | 39 |  |
| C=C=C(O)CCC.O | 131 | loss of water |
| CCC[C@]1(O)O[C@@H]1C | 40 |  |
| C=C.CCCC(=O)O | -4 | loss of ethylene |
| C=CC(=O)O.CCC | -11 |  |